Lowest calculated barriers found (gas phase, electronic energies; closed-shell steps only)

C/C(F)=C1/CC=C(N)C1

| product | barrier (eV) | reaction energy (eV) |
|---|---|---|
| C[C@]1(F)[C@@H]2C=C(N)C[C@@H]21 | 3.12 ± 0.09 | +0.40 ± 0.03 |
| C/C(F)=C1/CCC(=N)C1 | 3.13 ± 0.03 | -0.04 ± 0.03 |
| C/C(F)=C(\C)CC=C=N | 4.71 ± 0.03 | +1.04 ± 0.03 |